Lowest calculated barriers found (electronic energies, gas phase; reactants and products apart; closed-shell steps only; from a machine-learned potential)

# B[C@H]1C=CO[C@@H](Cl)[C@H]1C

| product | barrier (kcal/mol) | reaction energy (kcal/mol) |
|---|---|---|
| B/C=C/C=O.C/C=C\Cl | 52.5 ± 0.6 | 23.8 ± 0.7 |
| B/C=C/COC(Cl)C=C | 69.5 ± 0.6 | 18.6 ± 0.6 |
| C=C[C@@H]1[BH2-][O+]=C(Cl)[C@H]1C | 96.7 ± 0.6 | -13.5 ± 0.6 |


# C[C@H]1C[C@@H]1[C@H]1N=CC(=O)S1

| product | barrier (kcal/mol) | reaction energy (kcal/mol) |
|---|---|---|
| C[C@H]1C[C@@H]1/C=N/[C@@H]1SC1=O | 41.5 ± 0.7 | 26.7 ± 0.7 |
| C[C@H]1C[C@@H]1c1[nH+]cc([O-])s1 | 51.8 ± 0.7 | 8.8 ± 0.7 |
| C[C@H]1C[C@@H]1/C(S)=N/C=C=O | 60.7 ± 0.7 | 28.5 ± 0.7 |


# O=C1[C@H]2NO[C@]1(O)NO2

| product | barrier (kcal/mol) | reaction energy (kcal/mol) |
|---|---|---|
| N=C(O)ONC=O.[C-]#[O+] | 24.5 ± 0.7 | -58.1 ± 0.7 |
| N=CONC(=O)O.[C-]#[O+] | 26.9 ± 0.6 | -67.0 ± 0.7 |
| NOC1NOC(=O)C1=O | 48.6 ± 0.6 | -15.8 ± 0.7 |
| O=C1NOC(NO)C1=O | 57.8 ± 0.7 | -15.7 ± 0.7 |
| O[C@@]12ON[C@H]3ON1[C@]32O | 78.8 ± 0.6 | 26.5 ± 0.7 |


# O=C1N=C(C2SN2O)C(=O)O1

| product | barrier (kcal/mol) | reaction energy (kcal/mol) |
|---|---|---|
| O=N[C@H]1S[C@@]12NC(=O)OC2=O | 20.9 ± 0.8 | -13.9 ± 0.8 |
| O=NC(S)C1=NC(=O)OC1=O | 36.8 ± 2.2 | -5.0 ± 0.8 |
| O=C=N[C@]1([C@@H]2SN2O)OC1=O | 38.5 ± 0.8 | 28.7 ± 0.8 |
| O=C1N[C@]2(ON3S[C@@H]32)C(=O)O1 | 52.1 ± 0.8 | -0.4 ± 0.8 |


# CB/C(C)=C(\C)SC

| product | barrier (kcal/mol) | reaction energy (kcal/mol) |
|---|---|---|
| C=[S+]C(C)/C(C)=[BH-]/C | 75.5 ± 2.1 | 58.0 ± 2.1 |
| C=C=C(C)BC.CS | 81.8 ± 0.6 | 35.2 ± 0.6 |


# C=C1CCO/C(=C\SC)N1

| product | barrier (kcal/mol) | reaction energy (kcal/mol) |
|---|---|---|
| C=C1CCOC(CSC)=N1 | 51.2 ± 0.7 | -12.2 ± 0.7 |
| CS/C=C1/N=C(C)CCO1 | 61.5 ± 0.7 | -7.9 ± 0.7 |
| C=C(CCO)N=C=CSC | 74.7 ± 0.7 | 21.8 ± 0.7 |


# BrN=C1CC1.C=C1BC=NO1

| product | barrier (kcal/mol) | reaction energy (kcal/mol) |
|---|---|---|
| BrN(CC1BC=NO1)C1=CC1 | 43.3 ± 0.8 | 9.8 ± 0.8 |


# NOCC#CONCO

| product | barrier (kcal/mol) | reaction energy (kcal/mol) |
|---|---|---|
| N=CO.NOCC=C=O | 17.1 ± 0.7 | -65.6 ± 0.6 |
| C=O.NOC#CCON | 51.0 ± 0.6 | 21.4 ± 0.6 |